Computed reactions and their energies (gas phase, no zero-point energy; reactants and products apart; from a machine-learned potential, ±0.7 kcal/mol)

# BO.CC(=O)OCN=C=N
* CC(=O)OCN(BO)C=N, energy change -60.0 kcal/mol  (addition)
* CC(OBO)OCN=C=N, energy change -36.3 kcal/mol  (addition)
* CC(=O)OBO.CN=C=N, energy change -44.2 kcal/mol